[1,3] shift of a group, calculated barrier (gas phase, electronic energies; closed-shell steps only; machine-learned potential)

(barrier; eV)
CC1=C(N)C1N → CC1=CC1(N)N: 2.70 ± 0.02
COC(=O)CPN → C=C(OC)OPN: 2.21 ± 0.02
CC[SiH2]OC#CS → CC[SiH2]C(S)=C=O: 1.52 ± 0.02
CN(C#CO)CN → CN=C=C(O)CN: 2.41 ± 0.02
O=C(Cl)N1CC1=O → O=C(Cl)/N=C1/CO1: 1.81 ± 0.09
OCC#COCO → C=C=C(O)OCO: 2.64 ± 0.01
OC1=C(S)CNO1 → O=C(O)C1(S)CN1: 1.24 ± 0.09
C=C1CC(C)(N)C1=C=O → C=C1CC(=O)/C1=C(\C)N: 1.88 ± 0.09
FP([SiH3])C1=CONC1 → F/P=C1\CNOC1[SiH3]: 1.80 ± 0.03
C/N=C/SSC(=C=O)N(C)N → C/N=C/SS/C(=N\N)C(C)=O: 2.75 ± 0.03
C=C(SC(C)F)C(C)(C)CN → CC(F)CC(=S)C(C)(C)CN: 3.36 ± 0.09
CSC=C=C(CN)C(C)=O → CC(=O)/C(CN)=C(\C)C=S: 3.27 ± 0.03
CN1CCC1C=C=O → CN1C=CC(=O)CC1: 2.68 ± 0.03